Computed reactions and their energies (electronic energies, gas phase; reactants and products apart; closed-shell steps only)

From CC(=O)NC(O)(O)CCN
  CC(=N)O.NCCC(=O)O   ΔE = 0.61 ± 0.03 eV
  CC(=O)NC(=O)CCN.O   ΔE = 0.52 ± 0.03 eV  (loss of water)
  C/C(O)=N\C(O)(O)CCN   ΔE = 0.75 ± 0.03 eV  ([1,3] hydrogen shift)
  CC(=O)/N=C(\O)CCN.O   ΔE = 0.70 ± 0.03 eV  (loss of water)
  CC(=O)/N=C(/O)CCN.O   ΔE = 0.90 ± 0.03 eV  (loss of water)
  C=C(O)NC(O)(O)CCN   ΔE = 1.05 ± 0.03 eV  ([1,3] hydrogen shift)
  CC(=O)NC(=O)O.CCN   ΔE = 0.12 ± 0.03 eV

---

From C[C@@H]1C[C@]1(C)C(=O)CS
  C[C@@H]1C[C@]1(C)[C@]1(O)CS1   ΔE = 0.48 ± 0.03 eV
  CC1=C(CS)OCC1C   ΔE = -0.20 ± 0.03 eV  ([1,3] shift of a group)
  C=S.C[C@@H]1C[C@]1(C)C=O   ΔE = 1.36 ± 0.03 eV

---

From C=C(C)OC(=O)CC
  C#CC.CCC(=O)O   ΔE = 1.15 ± 0.01 eV
  C=C=C.CCC(=O)O   ΔE = 1.21 ± 0.02 eV
  CC(C)=O.CC=C=O   ΔE = 1.05 ± 0.01 eV  (loss of acetone)
  C=C1COC(CC)O1   ΔE = 0.72 ± 0.01 eV

---

From N#CC1=NNS1.NC(=O)N1C=NC(=O)S1
  N=C(OC(=N)N1C=NC(=O)S1)C1=NNS1   ΔE = 0.38 ± 0.05 eV  (addition)
  N=C=C(N=N)SNC(=O)n1cnc(=O)s1   ΔE = 0.19 ± 0.05 eV